Calculated relative energies of isomers, kcal/mol (electronic energies, gas phase; best shapes found; machine-learned potential, ±0.6 kcal/mol)

| isomer | energy |
|---|---|
| BCCOP(CC)C(=O)O | 0.0 |
| BCC(OPCC)C(=O)O | 1.2 |
| BCC1OP(CC)C1(O)O | 19.6 |

| isomer | energy |
|---|---|
| NC(=O)/C(=C/O)C(N)Cl | 0.0 |
| N=C(Cl)/C(=C/O)C(N)O | 16.7 |
| N[C@H]1O[C@](N)(Cl)/C1=C/O | 31.8 |

| isomer | energy |
|---|---|
| CCC(C)(F)C(=N)CCl | 0.0 |
| CCC(C)(F)/C(N)=C/Cl | 0.0 |
| C[C@@H](C(=N)CCl)[C@H](C)F | 2.8 |
| CCC(C)(F)/C(N)=C\Cl | 5.4 |

| isomer | energy |
|---|---|
| O=C1CCPC=C1O | 0.0 |
| OC1=C(O)CCP=C1 | 11.6 |
| O=C1CP2CCC12O | 15.7 |
| CCP1C=C(O)C1=O | 18.9 |
| OC1=CP2CCC12O | 29.3 |